Computed reactions and their energies (gas phase, no zero-point energy; relative to separate molecules; products apart, ions in contact; closed-shell steps only; from a machine-learned potential)

# CC1C(=O)OC(Cl)=C1N

| product | reaction energy (kcal/mol) |
|---|---|
| CC(=C=O)C(N)C(=O)Cl | +13.6 ± 0.6 |
| Cc1c(O)oc(Cl)c1N | +11.3 ± 0.6 |
| NC1=C(Cl)O[C@]2(O)C[C@H]12 | +34.3 ± 0.6 |
| CCC(=O)OC(Cl)=C=N | +31.9 ± 0.6 |

# CC12N=CN1CCO2

| product | reaction energy (kcal/mol) |
|---|---|
| CC1=NC=NCCO1 | -16.8 ± 0.6 |
| C#N.CC1=NCCO1 | -11.1 ± 0.6 |
| CC1=NCN1CC=O | +5.4 ± 0.6 |
| C=COC1(C)N=CN1 | +13.3 ± 0.6 |
| [C-]#[N+]C1(C)NCCO1 | -2.6 ± 0.6 |

# C#CC(CC)(NO)ONCl

| product | reaction energy (kcal/mol) |
|---|---|
| C=C=C(CC)NO.O=NCl | -4.4 ± 0.7 |
| C#CC(CC)([NH2+][O-])ONCl | +19.2 ± 0.7 |
| C=C.C=C=C(NO)ONCl | +30.5 ± 0.7 |
| C=C1N(Cl)OC1(CC)NO | -17.0 ± 0.7 |
| CCC1(ONCl)C=CON1 | -29.9 ± 0.7 |

# C=C(N)C1([SiH3])CC1

| product | reaction energy (kcal/mol) |
|---|---|
| CC(=N)C1([SiH3])CC1 | -3.7 ± 0.5 |
| C=C=C1CC1.N[SiH3] | +32.9 ± 0.5 |
| [CH-]=C([NH3+])C1([SiH3])CC1 | +69.4 ± 0.5 |
| CCC1([SiH3])CC1=N | +11.3 ± 0.5 |

# C/C(=C/C(C)O)C1=CC1

| product | reaction energy (kcal/mol) |
|---|---|
| CC(/C=C(\C)O)=C1CC1 | -16.9 ± 0.4 |
| C/C=C/C(C)=C1/CC1O | -12.1 ± 0.4 |
| CC(=C1CC1)[C@H]1O[C@H]1C | -0.8 ± 0.4 |
| CC(=C1CC1)[C@H]1C[C@H]1O | -0.6 ± 0.4 |
| CC(/C=C\O)=C1\CC1C | -17.6 ± 0.4 |
| C=C(C)C1=CC1.CC=O | +14.3 ± 0.4 |

# C=C(NC)NCO

| product | reaction energy (kcal/mol) |
|---|---|
| C=O.CNC(C)=N | +8.1 ± 0.5 |
| C=C(N)NC.C=O | +17.9 ± 0.5 |
| C=C([N-]CO)[NH2+]C | +38.9 ± 0.5 |
| C/N=C(/C)NCO | -3.5 ± 0.5 |
| C=NC(=C)NC.O | +15.0 ± 0.5 |

# CCCC(C)(C)C#N

| product | reaction energy (kcal/mol) |
|---|---|
| C=CC.CC(C)=C=N | +51.5 ± 0.6 |
| C#N.CCC=C(C)C | +29.9 ± 0.6 |
| CC1CC(C)(C)[C]N1 | +36.9 ± 0.6 |
| CC1(C)CCCC1=N | +1.0 ± 0.6 |
| CC1CC(C)(C)C1=N | +19.2 ± 0.6 |

# COC/[O+]=C(\C)COC(C)=O

| product | reaction energy (kcal/mol) |
|---|---|
| C=O.CO/C(C)=[O+]\CC(C)=O | +2.1 ± 0.5 |

# C[C@]1(F)CN(O)CC[C@@H]1Cl

| product | reaction energy (kcal/mol) |
|---|---|
| C[C@]1(F)C=NCC[C@@H]1Cl.O | -20.1 ± 0.7 |
| CC1=C(Cl)CCN(O)C1.F | +13.9 ± 0.7 |
| C=C1CN(O)CCC1Cl.F | +17.1 ± 0.7 |
| C[C@]1(F)CN(CO)C[C@@H]1Cl | -21.2 ± 0.7 |
| C[C@@]1(F)[C@@H](Cl)CCN1CO | -28.9 ± 0.7 |

# C=C=C(O)[SiH3].Cn1[pH]ccc1=S

| product | reaction energy (kcal/mol) |
|---|---|
| C=CC(=[OH+])[SiH3].Cn1pccc1[S-] | -6.9 ± 2.2 |
| C=C(C(=[OH+])[SiH3])C1C=C([S-])N(C)P1 | +8.7 ± 2.2 |
| C#C[C@](O)([SiH3])[C@@H]1CC(=S)N(C)P1 | -14.5 ± 0.8 |
| C=C=C(O)[SiH2]SC1=CCPN1C | -24.4 ± 0.8 |
| C=C=C(O)[SiH2]C1C=C(S)N(C)P1 | -9.6 ± 0.8 |

# CSP(C(C)=N)/C(F)=C(/C)O

| product | reaction energy (kcal/mol) |
|---|---|
| CS[PH](C(C)=N)=C(F)C(C)=O | +24.9 ± 0.8 |
| CC(=N)/P=C(/F)C(C)=O.CS | +37.8 ± 0.8 |
| CC#N.CS/P=C(\F)C(C)O | +12.9 ± 0.8 |
| CC=N.CS/P=C(/F)C(C)=O | +20.4 ± 0.8 |
| C=C(O)[C@]1(F)P(SC)[C@]1(C)N | +10.9 ± 0.8 |
| CSP(C(C)=N)C(F)C(C)=O | -4.6 ± 0.8 |
| C=C(N)P(SC)/C(F)=C(/C)O | +6.9 ± 0.8 |

# C#CC(C)C/C(N)=C/Br

| product | reaction energy (kcal/mol) |
|---|---|
| C#C[C@]1(C)C[C@@]1(N)CBr | +10.0 ± 0.6 |
| C=C1C(Br)=C(N)CC1C | -37.3 ± 0.6 |